Computed reactions, easiest found (gas phase, no zero-point energy; products apart; ±0.6 kcal/mol)

**C[SiH2]C1=C=COCC1**

| product | barrier (kcal/mol) | reaction energy (kcal/mol) |
|---|---|---|
| C=C.C[SiH2]C#CC=O | 33.7 | -1.7 |
| C#CC(=C)[SiH2]C.C=O | 38.2 | 6.0 |
| C#CC(CC=O)[SiH2]C | 47.4 | -21.2 |